Isomers, calculated energies in kcal/mol (gas phase, electronic energies; best shapes found)

isomer,energy
CC[Si](N)(O)/C=C(/C)N,0.0
CCO[SiH](N)/C=C(/C)N,18.2 ± 0.6
CC[SiH](/C=C(/C)N)ON,74.5 ± 0.6
CC/[Si](=C/[C-](C)N)O[NH3+],131.0 ± 0.6

---

isomer,energy
C[Si]1([SiH3])C=CCS1,0.0
C[Si@@]12[SiH2][C@@H]1CCS2,14.0 ± 0.5
C[Si]1([SiH2-])C=CC[SH+]1,58.8 ± 0.5

---

isomer,energy
CC1COCOC1=O,0.0
CC1=C(O)OCOC1,17.1 ± 0.3
CC(=C=O)COCO,29.2 ± 0.3

---

isomer,energy
C[C@H]1C[C@]2(C)NCC[C@H]12,0.0
C=NC(=C)CC(C)CC,9.1 ± 0.6
C=CC(C)C/C(C)=N/C,9.2 ± 0.6
C=CC(C)C/C(C)=N\C,9.4 ± 0.6
C=N[C@@]1(C)C[C@H](C)[C@H]1C,11.5 ± 0.6

---

isomer,energy
C[C@@H]1CCO[C@H](Cl)C1,0.0
C[C@@H]1CCO[C@H]1CCl,3.9 ± 0.6
C[C@@H]1CCO[C@@H]1CCl,5.4 ± 0.6
CC(/C=C/Cl)CCO,15.6 ± 0.6

---

isomer,energy
C=C1C/C(=C\Cl)C1(F)OCC,0.0
C=C1C[C@@H]2[C@@H](Cl)[C@H](C)O[C@@]12F,3.2 ± 0.8
C[C@@H]1C[C@@H]2C/C(=C\Cl)[C@@]2(F)O1,3.2 ± 0.8